Computed reactions, easiest found (gas phase, no zero-point energy; relative to separate molecules; products apart, ions in contact; closed-shell steps only; machine-learned potential)

Start: CCCOBr.CCN1OC(C)=C1C
* CC=[N+]=C(C)C(C)=O.CCCO.[Br-], barrier 38.6 ± 2.2 kcal/mol, ΔE -45.2 ± 2.3 kcal/mol

Start: NCC1(O[SiH2]N)NSCO1
* NCC1=NSCO1.N[SiH2]O, barrier 45.2 ± 0.7 kcal/mol, ΔE 8.1 ± 0.7 kcal/mol
* NCC(=O)O[SiH2]N.[CH2-][S+]=N, barrier 49.1 ± 0.7 kcal/mol, ΔE 25.4 ± 0.7 kcal/mol
* N/C=C1\NSCO1.N[SiH2]O, barrier 53.9 ± 0.7 kcal/mol, ΔE 26.4 ± 0.7 kcal/mol

Start: O=CC1(O)OC=NCO1
* C=NC=O.O=CC(=O)O, barrier 28.1 ± 0.6 kcal/mol, ΔE 11.1 ± 0.7 kcal/mol
* O=CC(=O)OC/N=C\O, barrier 46.6 ± 0.6 kcal/mol, ΔE -2.1 ± 0.7 kcal/mol
* O=CC(=O)O/C=N\CO, barrier 49.2 ± 0.6 kcal/mol, ΔE 7.1 ± 0.6 kcal/mol
* O[C@H]1[C@H]2N=CO[C@]1(O)O2, barrier 60.9 ± 0.6 kcal/mol, ΔE 8.7 ± 0.7 kcal/mol

Start: CC(C)C(C)O.O=C(O)C12[CH-][S+]1O2
* CC(C)[C@H](C)O[C@H]1SO[C@@H]1C(=O)O, barrier 52.0 ± 0.9 kcal/mol, ΔE -12.4 ± 0.9 kcal/mol
* CC(C)[C@H](C)O[C@@H]1SO[C@H]1C(=O)O, barrier 52.4 ± 0.9 kcal/mol, ΔE -12.8 ± 0.9 kcal/mol
* CC(C)[C@H](C)O[C@@H]1SOC1=C(O)O, barrier 66.7 ± 0.9 kcal/mol, ΔE 14.1 ± 0.9 kcal/mol

Start: C[BH2-][S+](C)C(=O)Cc1ccncc1
* CBSC.O=CCc1ccncc1, barrier 21.2 ± 0.9 kcal/mol, ΔE -7.0 ± 0.9 kcal/mol
* C[BH2-][S+](C)/C(O)=C/c1ccncc1, barrier 77.4 ± 0.9 kcal/mol, ΔE 11.7 ± 0.9 kcal/mol

Start: CC(CCl)OCNO
* C=NO.CC(O)CCl, barrier 56.1 ± 0.6 kcal/mol, ΔE 5.5 ± 0.6 kcal/mol
* CC(CCl)OC=N.O, barrier 65.7 ± 0.6 kcal/mol, ΔE -35.4 ± 0.6 kcal/mol
* C=O.CC(CCl)NO, barrier 68.7 ± 0.6 kcal/mol, ΔE 15.2 ± 0.6 kcal/mol
* C=C(C)OCNO.Cl, barrier 69.4 ± 0.6 kcal/mol, ΔE 15.4 ± 0.6 kcal/mol
* C[C@H]1OCN[C@@H]1Cl.O, barrier 74.9 ± 2.1 kcal/mol, ΔE -33.9 ± 0.6 kcal/mol
* C=CCCl.OCNO, barrier 75.0 ± 0.6 kcal/mol, ΔE 17.7 ± 0.6 kcal/mol
* C/C=C/Cl.OCNO, barrier 75.3 ± 0.6 kcal/mol, ΔE 16.0 ± 0.6 kcal/mol

Start: CC(=O)O/C(C)=C\C=[OH+]
* CC1=CC(O)[O+]=C(C)O1, barrier 11.4 ± 0.4 kcal/mol, ΔE -1.6 ± 0.4 kcal/mol
* C=C(/C=C\O)OC(C)=[OH+], barrier 30.4 ± 0.4 kcal/mol, ΔE 11.9 ± 0.4 kcal/mol

Start: C[C@H]1C(=O)[C@@]1(S)C(=C=O)N=O
* C/C=C1\OC(=O)C(N=O)=C1S, barrier 10.2 ± 0.8 kcal/mol, ΔE -46.9 ± 0.8 kcal/mol
* C/C=C(/S)C(=C=O)N=O.[C-]#[O+], barrier 23.7 ± 0.8 kcal/mol, ΔE -19.3 ± 0.8 kcal/mol

Start: C/C=C(S)/C(O)=C(/Br)P(C)C
* C[C@H]1C(S)=C(O)[C@@]1(Br)P(C)C, barrier 33.1 ± 0.8 kcal/mol, ΔE 6.0 ± 0.8 kcal/mol
* C/C=C(\[S-])C(=[OH+])C(Br)P(C)C, barrier 34.7 ± 0.8 kcal/mol, ΔE 26.4 ± 2.1 kcal/mol
* C/C=C1\SP(C)(C)=C(Br)C1O, barrier 64.5 ± 2.2 kcal/mol, ΔE 8.5 ± 0.8 kcal/mol

Start: O=CCC(O)[SiH3]
* C=CO.O=C[SiH3], barrier 38.2 ± 0.5 kcal/mol, ΔE 29.6 ± 0.4 kcal/mol
* O[C@H]1C[C@H]([SiH3])O1, barrier 53.5 ± 0.4 kcal/mol, ΔE 12.9 ± 0.4 kcal/mol
* O.O=C/C=C/[SiH3], barrier 55.1 ± 0.4 kcal/mol, ΔE 7.2 ± 0.4 kcal/mol
* O=CCC1O[SiH2]1.[H][H], barrier 66.8 ± 0.4 kcal/mol, ΔE 24.1 ± 0.4 kcal/mol
* O/C=C/C(O)[SiH3], barrier 70.2 ± 0.5 kcal/mol, ΔE 10.3 ± 0.4 kcal/mol
* C=CO.OC=[SiH2], barrier 71.5 ± 0.4 kcal/mol, ΔE 52.4 ± 0.4 kcal/mol
* O/C=C\C(O)[SiH3], barrier 73.2 ± 0.4 kcal/mol, ΔE 7.9 ± 0.4 kcal/mol
* CC=O.O=C[SiH3], barrier 94.7 ± 0.5 kcal/mol, ΔE 20.3 ± 0.4 kcal/mol

Start: ClC#CC1=CC=CC1
* ClC#CC1=CCC=C1, barrier 29.7 ± 0.6 kcal/mol, ΔE 1.2 ± 0.6 kcal/mol
* ClC#CC1C=CC=C1, barrier 32.5 ± 0.6 kcal/mol, ΔE 7.4 ± 0.6 kcal/mol

Start: Nc1ccccc1
* N=C1C=CC=CC1, barrier 81.0 ± 0.5 kcal/mol, ΔE 27.6 ± 0.5 kcal/mol
* N[C]C1C=CC=C1, barrier 95.8 ± 0.5 kcal/mol, ΔE 72.4 ± 0.5 kcal/mol
* NC1=C[C@H]2[C@H]3[C@@H]1[C@@H]23, barrier 104.8 ± 0.5 kcal/mol, ΔE 75.5 ± 0.5 kcal/mol
* NC1=C=CC=CC1, barrier 105.1 ± 0.5 kcal/mol, ΔE 71.7 ± 0.5 kcal/mol
* N=C1C=CCC=C1, barrier 107.9 ± 0.5 kcal/mol, ΔE 24.9 ± 0.5 kcal/mol
* NC1=CC=C=CC1, barrier 110.3 ± 0.5 kcal/mol, ΔE 75.4 ± 0.5 kcal/mol